Isomers by computed energy, kcal/mol (electronic energies, gas phase; best shapes found; machine-learned potential, ±0.6 kcal/mol)

isomer,energy
CC(C=O)[SiH2]C(C)(C)F,0.0
C=C(CO)[SiH2]C(C)(C)F,11.4
CC(C)(F)[SiH2]C1(C)CO1,23.0
C/C(CO)=[SiH]/C(C)(C)F,32.8
C/C(CO)=[SiH]\C(C)(C)F,33.2
CC(C)(F)[SiH2]C1(C)[CH-][OH+]1,89.8

isomer,energy
CCc1[nH]c(=O)[nH]c1C,0.0
CCC1=NC(=O)NC1C,7.3
CC/C(N=C=O)=C(\C)N,20.5
CC/C(=N/C=O)C(C)=N,37.9
CCC1=NC(=O)C1(C)N,39.7